Isomers by computed energy, kcal/mol (gas phase, no zero-point energy; best shapes found; ±0.6 kcal/mol)

CCC1=C(SC)CC(C)O1  0.0
C/C=C(\C)C(=S)CC(C)O  8.9
CC=C=C(CC(C)O)SC  25.0

ClC1=CO[C@H]2[SiH2]C[C@@H]12  0.0
O=C[C@@]1(Cl)[C@H]2[SiH2]C[C@H]21  2.4
ClC1=CC[SiH2]C=[O+][CH-]1  31.1